Isomers by computed energy, kcal/mol (electronic energies, gas phase; best shapes found; machine-learned potential, ±0.5 kcal/mol)

| isomer | energy |
|---|---|
| CC1=CC(O)CN1 | 0 |
| CC1C=C(O)CN1 | 5 |
| CC#CC(O)CN | 28 |
| CC(O)=C=CCN | 29 |
| C/C=C1/OC1CN | 36 |